Computed reactions, easiest found (electronic energies, gas phase; relative to separate molecules; ±0.8 kcal/mol)

{
 "reactant": "C#COC(C)P.N1=NON1",
 "reactions_kcal_mol": [
  {
   "product": "CC(P)O/C=C/N1N=NO1",
   "barrier": 32.0,
   "reaction_energy": -45.5,
   "type": "addition"
  }
 ]
}

* * *

{
 "reactant": "C#CC(Cl)CN.C=N/C=C/S",
 "reactions_kcal_mol": [
  {
   "product": "C=N[C@H](C=S)/C=C/[C@@H](Cl)CN",
   "barrier": 24.4,
   "reaction_energy": -35.6,
   "type": "addition"
  },
  {
   "product": "C=N/C=C/SC(=C)C(Cl)CN",
   "barrier": 46.9,
   "reaction_energy": -38.9,
   "type": "addition"
  },
  {
   "product": "C#CC(Cl)CNC/N=C/CS",
   "barrier": 49.9,
   "reaction_energy": -17.4,
   "type": "addition"
  }
 ]
}